Lowest calculated barriers found (gas phase, electronic energies; products apart)

reaction, reaction energy, barrier (kcal/mol)
C=C1ON/C1=C(/N)O>>C=C([O-])C(=N)C(=[NH2+])O  -36.0 ± 0.6  12.4 ± 0.6
C=C1ON/C1=C(/N)O>>CC1=C(C(=N)O)NO1  -13.2 ± 0.6  24.6 ± 0.6
C[C@H]1C=C[C@H](N)S1>>CC(S)/C=C\C=N  14.6 ± 0.5  47.4 ± 0.5
C[C@H]1C=C[C@H](N)S1>>C[C@@H]1SC=C[C@H]1N  1.5 ± 0.5  71.3 ± 2.1
C[C@H]1C=C[C@H](N)S1>>C.Nc1cccs1  1.8 ± 0.5  78.1 ± 0.5
C[C@H]1C=C[C@H](N)S1>>C[C@H]1C[C@@H]2N[C@@H]2S1  17.1 ± 0.5  78.2 ± 0.5
C[C@H](Br)[C@@]12C[C@H]1[C@@]2(N)O>>CC(Br)C1(C(N)=O)CC1  -44.7 ± 0.6  28.7 ± 0.6
C[C@H](Br)[C@@]12C[C@H]1[C@@]2(N)O>>CC(Br)C1(C(=N)O)CC1  -28.7 ± 0.6  39.7 ± 0.6
C[C@H](Br)[C@@]12C[C@H]1[C@@]2(N)O>>C=C(/C=C(\N)O)C(C)Br  -26.0 ± 0.6  48.1 ± 0.6
C[C@H](Br)[C@@]12C[C@H]1[C@@]2(N)O>>C=C/C(=C(\N)O)C(C)Br  -25.6 ± 0.6  48.6 ± 0.6
C[C@H](Br)[C@@]12C[C@H]1[C@@]2(N)O>>C[C@H](Br)[C@]1(O)CC=C1N  -19.7 ± 0.6  66.1 ± 0.7
C=C(C)CCNC>>C=C(C)C.C=NC  17.7 ± 0.5  48.8 ± 0.5
C=C(C)CCNC>>CNC[C@H]1C[C@H]1C  7.8 ± 0.5  79.7 ± 2.1
C=C(C)CCNC>>CC1(C)CCNC1  -16.9 ± 0.5  88.8 ± 0.5
C=C(C)CCNC>>CN1CCC1(C)C  3.0 ± 0.5  88.9 ± 0.5
C=C(C)CCNC>>CC1CCN(C)C1  -12.1 ± 0.5  98.7 ± 0.5